Calculated reaction energies (gas phase, electronic energies; closed-shell steps only; from a machine-learned potential, ±0.6 kcal/mol)

reactant: CCC1C[CH:1]=C([OH:2])SN1
product: CCC1C[CH2:1]C(=[O:2])SN1
bonds: broken O2–H3; formed C1–H3
reaction energy: -14.3 kcal/mol

reactant: CCC1CC=[C:1]([OH:2])[S:3]N1
product: CCC(CC=[C:1]=[O:2])N[SH:3]
bonds: broken C1–S3, O2–H4; formed S3–H4
reaction energy: 14.1 kcal/mol

reactant: CC[CH:1]1C[CH:2]=C(O)[S:3][NH:4]1
product: CC[C:1](C[CH2:2]C(O)=[S:3])=[NH:4]
bonds: broken C1–H5, S3–N4; formed C2–H5
reaction energy: -11.5 kcal/mol

reactant: CC[CH:1]1[CH2:2]C=C(O)S[NH:3]1
product: CC/[CH:1]=[N:3]/S/C(O)=C\[CH3:2]
bonds: broken C1–C2, N3–H4; formed C2–H4
reaction energy: 9.6 kcal/mol

reactant: CC[CH:1]1[CH2:2]C=C(O)S[NH:3]1
product: CC/[CH:1]=[N:3]\S/C(O)=C\[CH3:2]
bonds: broken C1–C2, N3–H4; formed C2–H4
reaction energy: 9.2 kcal/mol